Easiest reactions found, calculated (gas phase, no zero-point energy; products apart; closed-shell steps only; machine-learned potential, ±2 kJ/mol)

From C[C@H](F)[C@@]12CC[C@@H]1CC2
- C=C[C@@]12CC[C@@H]1CC2.F: ΔE = 84 kJ/mol; barrier 247 kJ/mol  (loss of hydrogen fluoride)

* * *

From C=C(/N=C\N)C(N)CC
- CCC(N)/C(C)=N/C=N: ΔE = 4 kJ/mol; barrier 136 kJ/mol  ([1,5] hydrogen shift)

* * *

From CN[SiH2]C(O)/C=C(/C)OOC
- C=O.CN[SiH2]C(O)CC(C)=O: ΔE = -257 kJ/mol; barrier 33 kJ/mol  (loss of formaldehyde)

* * *

From CC1(CBr)CC1=O
- Br.C=C(C)C=C=O: ΔE = -9 kJ/mol; barrier 139 kJ/mol  (loss of hydrogen bromide)
- C=C(O)/C(C)=C/Br: ΔE = -60 kJ/mol; barrier 173 kJ/mol

* * *

From CC(O)(Cl)C(F)=C=O
- C/C(O)=C(/F)C(=O)Cl: ΔE = -96 kJ/mol; barrier 80 kJ/mol  ([1,3] shift of a group)
- CC(=O)C(F)=C=O.Cl: ΔE = 9 kJ/mol; barrier 108 kJ/mol  (loss of hydrogen chloride)
- C/C(Cl)=C(/F)C(=O)O: ΔE = -132 kJ/mol; barrier 173 kJ/mol  ([1,3] shift of a group)
- C[C@]1(Cl)OC(=O)[C@@H]1F: ΔE = -100 kJ/mol; barrier 234 kJ/mol
- CC(=O)Cl.OC#CF: ΔE = 185 kJ/mol; barrier 239 kJ/mol

* * *

From [OH+]=C(CCF)c1ccc(Cl)cc1
- [OH2+]/C(=C\CF)c1ccc(Cl)cc1: ΔE = 129 kJ/mol; barrier 330 kJ/mol  ([1,3] hydrogen shift)